Calculated reaction path (gas phase, no zero-point energy; ±0.8 kcal/mol)

FCCC(=S)OCC(F)(F)F → O=C(CCF)SCC(F)(F)F ([1,3] shift of a group)

17
reactant, positions in Å
C -1.43 0.58 -1.26
C -0.89 0.75 0.13
S -1.19 2.02 1.10
O -0.09 -0.28 0.42
C 0.56 -0.26 1.68
C -0.36 0.94 -2.28
F -0.88 0.76 -3.55
C 1.40 -1.51 1.74
F 0.66 -2.62 1.64
F 2.04 -1.55 2.92
F 2.32 -1.54 0.78
H -1.73 -0.46 -1.41
H -2.29 1.23 -1.40
H -0.17 -0.27 2.49
H 1.20 0.61 1.78
H 0.51 0.29 -2.19
H -0.06 1.98 -2.19

17
transition state, 52.3 kcal/mol above the reactant
C -1.44 0.41 -1.49
C -0.78 0.39 -0.13
S -1.02 1.62 0.99
O -0.01 -0.55 0.14
C 0.57 0.05 2.07
C -0.40 0.79 -2.53
F -1.00 0.77 -3.78
C 1.37 -1.23 2.03
F 0.62 -2.32 1.94
F 2.01 -1.29 3.22
F 2.30 -1.26 1.09
H -1.80 -0.60 -1.70
H -2.26 1.11 -1.52
H -0.17 0.01 2.85
H 1.23 0.91 2.12
H 0.42 0.08 -2.54
H -0.02 1.80 -2.36

17
product, -14.4 kcal/mol relative to the reactant
C -0.86 0.45 -1.74
C -0.08 0.44 -0.45
S -1.13 0.34 0.99
O 1.12 0.50 -0.40
C 0.14 0.25 2.25
C 0.04 0.60 -2.94
F -0.75 0.57 -4.08
C 0.42 -1.17 2.69
F -0.67 -1.75 3.21
F 1.36 -1.18 3.64
F 0.85 -1.94 1.69
H -1.42 -0.49 -1.80
H -1.59 1.25 -1.70
H -0.19 0.81 3.12
H 1.05 0.67 1.85
H 0.75 -0.22 -3.00
H 0.58 1.54 -2.92

Bond lengths, start to saddle to product (Å; atoms in order): O4–C5 1.42, 2.10, 2.84; S3–C5 2.93, 2.48, 1.79